Computed activation energies (gas phase, no zero-point energy; relative to separate molecules; closed-shell steps only; machine-learned potential)

**CSC1=C(C)CC1C**

| product | barrier (kcal/mol) |
|---|---|
| C=C(C)/C(=C/C)SC | 34.0 ± 0.6 |
| C=C(C)/C(=C\C)SC | 38.9 ± 0.6 |

---

**CCC[C@@](C)(NC)[C@@H](C)O**

| product | barrier (kcal/mol) |
|---|---|
| CCCC(C)([NH2+]C)[C-](C)O | 74.2 ± 0.7 |
| CC=O.CCCC(C)NC | 94.0 ± 0.7 |
| C.CCCC(C)(C=O)NC | 95.2 ± 0.7 |
| C/N=C(/C)C(C)O.CCC | 104.2 ± 0.7 |
| C/N=C(\C)C(C)O.CCC | 105.6 ± 0.7 |
| CCCC(NC)C(C)(C)O | 124.2 ± 0.7 |

---

**CC1[NH+]=CC([S-])=P1**

| product | barrier (kcal/mol) |
|---|---|
| C/C=P/C(=S)C=N | 31.2 ± 2.1 |
| CC1N=CC(=S)P1 | 61.1 ± 2.1 |

---

**CNSN(C)O.S/N=C1\CO1**

| product | barrier (kcal/mol) |
|---|---|
| CO/C(=N/S)N(C)SN(C)O | 55.3 ± 0.8 |

---

**CS[C@@H]1[C@H](C)CN1O**

| product | barrier (kcal/mol) |
|---|---|
| C/[S+]=C/C(C)C[N-]O | 47.9 ± 2.1 |
| CS[C@H]1N=C[C@H]1C.O | 62.5 ± 0.6 |
| CSC(N=O)C(C)C | 93.6 ± 0.6 |

---

**C=C=CC1SS1.PC1=CCC1**

| product | barrier (kcal/mol) |
|---|---|
| C=C[C@@H](C1SS1)[C@H]1CCC1=P | 24.2 ± 0.8 |
| C=C(CC1SS1)C1CCC1=P | 28.0 ± 0.8 |
| C=CC(PC1=CCC1)C1SS1 | 29.6 ± 2.1 |
| PC1(CC#CC2SS2)CCC1 | 33.6 ± 0.8 |
| C=C(CC1SS1)C1(P)C=CC1 | 35.3 ± 0.8 |
| C=C[C@@H](C1SS1)[C@@]1(P)C=CC1 | 35.8 ± 0.8 |